Isomers, calculated energies in kcal/mol (gas phase, no zero-point energy; best shapes found; ±2 kcal/mol)

| isomer | energy |
|---|---|
| N=CC#C[SiH](Br)C(=O)N=O | 0.0 |
| C#CC(=N)[SiH](Br)C(=O)N=O | 8.4 |
| O=NC(=O)[SiH](Br)C1=C2[CH-][NH+]21 | 90.5 |